Computed activation energies (gas phase, electronic energies; relative to separate molecules; closed-shell steps only)

Reactant: NCC(=O)O.c1ccoc1
Product: NCC(=O)OC1CC=CO1
Barrier: 161 ± 3 kJ/mol

Reactant: NCC(=O)O.c1ccoc1
Product: NCC(=O)OC1C=COC1
Barrier: 166 ± 3 kJ/mol

Reactant: NCC(=O)O.c1ccoc1
Product: O=C(O)CNC1C=CCO1
Barrier: 245 ± 3 kJ/mol

Reactant: NCC(=O)O.c1ccoc1
Product: O=C(O)CNC1CC=CO1
Barrier: 252 ± 3 kJ/mol

Reactant: NCC(=O)O.c1ccoc1
Product: O=C(O)CNC1C=COC1
Barrier: 292 ± 3 kJ/mol

Reactant: C=C/C(NC)=C(/C)CN
Product: C/C=C(NC)\C(C)=C\N
Barrier: 153 ± 3 kJ/mol

Reactant: C=C/C(NC)=C(/C)CN
Product: CNC1=C(C)CNCC1
Barrier: 215 ± 3 kJ/mol

Reactant: C=C/C(NC)=C(/C)CN
Product: C=C[C@H](NC)[C@]1(C)CN1
Barrier: 339 ± 3 kJ/mol

Reactant: O=C(O)CBr.[SiH4]
Product: OC(CBr)O[SiH3]
Barrier: 160 ± 2 kJ/mol

Reactant: O=C(O)CBr.[SiH4]
Product: O=C(CBr)O[SiH3].[H][H]
Barrier: 191 ± 2 kJ/mol

Reactant: O=C(O)CBr.[SiH4]
Product: O=CCBr.O[SiH3]
Barrier: 193 ± 2 kJ/mol

Reactant: O=C(O)CBr.[SiH4]
Product: O=C(O)C([SiH3])Br.[H][H]
Barrier: 303 ± 2 kJ/mol

Reactant: NCCC(=O)O.NO
Product: NCCC(O)(O)NO
Barrier: 129 ± 2 kJ/mol

Reactant: NCCC(=O)O.NO
Product: NCCC(=O)NO.O
Barrier: 160 ± 2 kJ/mol

Reactant: NCCC(=O)O.NO
Product: NCCC(O)(O)ON
Barrier: 176 ± 3 kJ/mol

Reactant: NCCC(=O)O.NO
Product: NCCC(=O)ON.O
Barrier: 198 ± 2 kJ/mol

Reactant: C/C(O)=C(/P)Br.CCB(C)NC
Product: CCB(C)N(C)[C@](C)(O)[C@@H](P)Br
Barrier: 278 ± 4 kJ/mol

Reactant: C/C(O)=C(/P)Br.CCB(C)NC
Product: CCB(C)N(C)/C(C)=C(\P)Br.O
Barrier: 385 ± 4 kJ/mol

Reactant: C/C(O)=C(/P)Br.CCB(C)NC
Product: CCB(C)N(C)[C@](P)(Br)[C@@H](C)O
Barrier: 385 ± 9 kJ/mol

Reactant: C#CN(C)SC.F/C=C\C1CC1
Product: CSN(C)[C][C@H]1[C@H](F)[C@@H]1C1CC1
Barrier: 116 ± 4 kJ/mol

Reactant: C#CN(C)SC.F/C=C\C1CC1
Product: CSN(C)C#CC(CF)C1CC1
Barrier: 350 ± 4 kJ/mol

Reactant: C[C@]12C[C@H]1O/C(=N\O)O2
Product: C=CC(C)=O.O=C=NO
Barrier: 187 ± 3 kJ/mol

Reactant: C[C@]12C[C@H]1O/C(=N\O)O2
Product: CC1(OC(=O)NO)C=C1
Barrier: 261 ± 3 kJ/mol

Reactant: C[C@]12C[C@H]1O/C(=N\O)O2
Product: CC1=CC1OC(=O)NO
Barrier: 274 ± 3 kJ/mol

Reactant: C[C@]12C[C@H]1O/C(=N\O)O2
Product: C=C1CC1O/C(O)=N\O
Barrier: 318 ± 3 kJ/mol

Reactant: C[C@]12C[C@H]1O/C(=N\O)O2
Product: C=C1O/C(=N/O)OC1C
Barrier: 347 ± 3 kJ/mol

Reactant: C=CC(=C)C.CC(=O)CCC(=O)O
Product: C=CC(=C)CC(C)(O)CCC(=O)O
Barrier: 150 ± 2 kJ/mol

Reactant: CC1=C(F)C=NC(Cl)C1
Product: CC1(Cl)CC=NC=C1F
Barrier: 124 ± 3 kJ/mol

Reactant: CC1=C(F)C=NC(Cl)C1
Product: C=C(C)/C(F)=C\N=C\Cl
Barrier: 187 ± 3 kJ/mol

Reactant: CC1=C(F)C=NC(Cl)C1
Product: CC1CC(Cl)=NC=C1F
Barrier: 194 ± 3 kJ/mol

Reactant: CC1=C(F)C=NC(Cl)C1
Product: CC1=CC(Cl)NC=C1F
Barrier: 213 ± 3 kJ/mol

Reactant: CC1=C(F)C=NC(Cl)C1
Product: C[C@]12CC(Cl)=N[C@H]1[C@@H]2F
Barrier: 276 ± 3 kJ/mol

Reactant: CC1=C(F)C=NC(Cl)C1
Product: C=C1CC(Cl)NC=C1F
Barrier: 332 ± 3 kJ/mol

Reactant: CC(=O)O.O=C(O)CCCl
Product: CC(O)(O)OC(=O)CCCl
Barrier: 54 ± 3 kJ/mol

Reactant: CC(=O)O.O=C(O)CCCl
Product: CC(=O)OC(O)(O)CCCl
Barrier: 65 ± 3 kJ/mol

Reactant: CC(=O)O.O=C(O)CCCl
Product: CC(=O)OC(=O)CCCl.O
Barrier: 191 ± 3 kJ/mol

Reactant: CC(=O)O.O=C(O)CCCl
Product: CC(=O)OC(=O)O.CCCl
Barrier: 379 ± 3 kJ/mol

Reactant: CCCC(=O)O.c1ccoc1
Product: CCCC(=O)OC1C=CCO1
Barrier: 145 ± 2 kJ/mol

Reactant: CCCC(=O)O.c1ccoc1
Product: CCCC(=O)OC1CC=CO1
Barrier: 164 ± 2 kJ/mol

Reactant: CCCC(=O)O.c1ccoc1
Product: CC/C=C(/O)OC1C=COC1
Barrier: 225 ± 2 kJ/mol

Reactant: CCCC(=O)O.c1ccoc1
Product: CC[C@H](C(=O)O)[C@@H]1C=CCO1
Barrier: 254 ± 2 kJ/mol

Reactant: CCCC(=O)O.c1ccoc1
Product: CCCC(=O)[C@H]1C=CO[C@H]1O
Barrier: 269 ± 2 kJ/mol

Reactant: CCCC(=O)O.c1ccoc1
Product: C[C@H](CC(=O)O)[C@H]1C=CCO1
Barrier: 287 ± 2 kJ/mol

Reactant: C#[N+][O-].O=C(O)CCO
Product: O=C(CCO)O/C=N\O
Barrier: 57 ± 3 kJ/mol

Reactant: C#[N+][O-].O=C(O)CCO
Product: OCCC1(O)OC=NO1
Barrier: 108 ± 3 kJ/mol

Reactant: C#[N+][O-].O=C(O)CCO
Product: O=C(O)CCO/C=N\O
Barrier: 111 ± 3 kJ/mol

Reactant: C#[N+][O-].O=C(O)CCO
Product: C=[N+]([O-])OC(=O)CCO
Barrier: 162 ± 3 kJ/mol

Reactant: C#[N+][O-].O=C(O)CCO
Product: O=C(O)CCO.[C-]#[N+]O
Barrier: 231 ± 3 kJ/mol